[R]C(CSC)N=O ([1,3] hydrogen shift): calculated barriers for 6 substituents R (gas phase, electronic energies; closed-shell steps only; lowest routes found; from a machine-learned potential)

R = phenyl: CSCC(N=O)c1ccccc1 → CSC/C(=N\O)c1ccccc1

| R | barrier (kJ/mol) | reaction energy (kJ/mol) |
|---|---|---|
| H | 223 ± 2 | -73 ± 2 |
| ethynyl | 256 ± 2 | -82 ± 2 |
| methoxy | 256 ± 2 | -96 ± 2 |
| fluoromethyl | 261 ± 2 | -82 ± 2 |
| acetoxy | 266 ± 3 | -66 ± 3 |
| phenyl | 275 ± 4 | -77 ± 4 |